Computed reactions, easiest found (gas phase, electronic energies; products apart)

From C=CCOC/C=C\C#N
  N#CC1C=COCCC1   reaction energy -0.90 ± 0.03 eV   activation energy 2.12 ± 0.03 eV
  C=C1COCCC1C#N   reaction energy -0.96 ± 0.03 eV   activation energy 2.65 ± 0.09 eV
  C=CCO/C=C/C=C=N   reaction energy 0.89 ± 0.03 eV   activation energy 2.72 ± 0.03 eV  ([1,5] hydrogen shift)

From C=CC(OC/C=C/CCO)c1cccs1
  C=CCCOC(C=C)c1cccs1.C=O   reaction energy 0.87 ± 0.05 eV   activation energy 2.14 ± 0.05 eV  (loss of formaldehyde)
  C=CC1=C2SC=C[C@@H]2[C@@H](CCO)CCO1   reaction energy -0.29 ± 0.05 eV   activation energy 4.86 ± 0.05 eV

From C=CC(Br)OC/C=C\C(C)=O
  CC(=O)C1CC=C(Br)OCC1   reaction energy -0.79 ± 0.03 eV   activation energy 2.09 ± 0.03 eV

From C=CC(OC/C=C/F)OC(F)(F)F
  C=CC(=O)OC(F)(F)F.C=CCF   reaction energy -0.25 ± 0.04 eV   activation energy 2.15 ± 0.04 eV
  F/C=C/COC1(OC(F)(F)F)CC1   reaction energy 0.37 ± 0.04 eV   activation energy 3.64 ± 0.04 eV
  C=C=COC(F)(F)F.OC/C=C/F   reaction energy 1.62 ± 0.04 eV   activation energy 3.73 ± 0.04 eV
  F/C=C/[C@@H]1CC[C@H](OC(F)(F)F)O1   reaction energy -0.99 ± 0.04 eV   activation energy 4.11 ± 0.04 eV

From C=CC(OC/C=C\S(C)=O)B(O)O
  C/C=C/B(O)O.CS(=O)/C=C\C=O   reaction energy 0.19 ± 0.04 eV   activation energy 1.92 ± 0.04 eV
  C=CC(OC/C=[C-]\[S+](C)O)B(O)O   reaction energy 1.87 ± 0.04 eV   activation energy 2.28 ± 0.04 eV  ([1,3] hydrogen shift)
  CS(=O)C1C=COC(B(O)O)CC1   reaction energy -1.07 ± 0.04 eV   activation energy 2.32 ± 0.04 eV

From C=CCOC/C=C\C(N)=O
  C=CCO/C=C/C=C(/N)O   reaction energy 0.68 ± 0.03 eV   activation energy 1.71 ± 0.03 eV  ([1,5] hydrogen shift)
  C=CC.NC(=O)/C=C\C=O   reaction energy 0.09 ± 0.03 eV   activation energy 1.94 ± 0.03 eV  (loss of propene)
  NC(=O)C1CC=COCC1   reaction energy -0.99 ± 0.03 eV   activation energy 2.07 ± 0.03 eV
  C=C=CC(N)=O.C=CCO   reaction energy 1.06 ± 0.03 eV   activation energy 3.10 ± 0.03 eV
  C=CCOCC=C.N=C=O   reaction energy 0.77 ± 0.03 eV   activation energy 3.47 ± 0.03 eV  (loss of isocyanic acid)
  C=C[C@@H]1OC[C@@H]1CC(N)=O   reaction energy -0.12 ± 0.03 eV   activation energy 3.59 ± 0.03 eV